Calculated reactions, lowest barriers found (gas phase, no zero-point energy)

CSN(C)C/C(C)=C1/CC1C
* C=C(CC)/C(C)=C/N(C)SC, barrier 50.5 ± 2.1 kcal/mol, reaction energy -18.2 ± 0.8 kcal/mol